Computed activation energies (electronic energies, gas phase; closed-shell steps only)

{
  "reactant": "CC#CCC(N)(CC)N(C)O",
  "reactions_ev": [
    {
      "product": "C=NC(N)(CC)CC#CC.O",
      "barrier": 2.47,
      "error": 0.03,
      "type": "loss of water"
    },
    {
      "product": "C/C=C1\\CC(N)(CC)N(C)O1",
      "barrier": 2.69,
      "error": 0.03
    },
    {
      "product": "CC#CC/C(=C\\C)N(C)O.N",
      "barrier": 3.46,
      "error": 0.03,
      "type": "loss of ammonia"
    }
  ]
}

* * *

{
  "reactant": "CCOCC1(Cl)N=CCO1",
  "reactions_ev": [
    {
      "product": "CCOCc1ncco1.Cl",
      "barrier": 1.18,
      "error": 0.03,
      "type": "loss of hydrogen chloride"
    },
    {
      "product": "CCOC/C(Cl)=N/CC=O",
      "barrier": 2.62,
      "error": 0.03
    },
    {
      "product": "CCO/C=C(Cl)\\N=C/CO",
      "barrier": 3.01,
      "error": 0.03
    },
    {
      "product": "CCOC.Clc1ncco1",
      "barrier": 3.2,
      "error": 0.03
    }
  ]
}

* * *

{
  "reactant": "C[C@@]12CB1SS[C@]2(N)F",
  "reactions_ev": [
    {
      "product": "CC1(C(=[NH2+])F)CB1S[S-]",
      "barrier": 0.48,
      "error": 0.03,
      "type": "ring opening"
    },
    {
      "product": "C=C1CBSSC1(N)F",
      "barrier": 0.53,
      "error": 0.03
    },
    {
      "product": "CC12C[B-]1(F)SSC2=[NH2+]",
      "barrier": 0.78,
      "error": 0.03
    },
    {
      "product": "CC1=CBSSC1(N)F",
      "barrier": 1.71,
      "error": 0.03
    },
    {
      "product": "CC12CB1SSC2=N.F",
      "barrier": 1.74,
      "error": 0.03,
      "type": "loss of hydrogen fluoride"
    }
  ]
}

* * *

{
  "reactant": "O=C1CCOC1(F)F",
  "reactions_ev": [
    {
      "product": "OC1=CCOC1(F)F",
      "barrier": 3.35,
      "error": 0.02,
      "type": "[1,3] hydrogen shift"
    },
    {
      "product": "C=CC(=O)C(O)(F)F",
      "barrier": 3.37,
      "error": 0.02
    }
  ]
}

* * *

{
  "reactant": "CC(C)(C)[o+]1cccc1CCBr",
  "reactions_ev": [
    {
      "product": "C=C=C/C(CCBr)=[O+]/C(C)(C)C",
      "barrier": 2.28,
      "error": 0.04
    }
  ]
}

* * *

{
  "reactant": "CC#C[C@@]1(NC)O[C@@H]1C",
  "reactions_ev": [
    {
      "product": "CC#C/C(=N\\C)C(C)O",
      "barrier": 0.99,
      "error": 0.03
    },
    {
      "product": "C=C=C=C(NC)C(C)O",
      "barrier": 1.81,
      "error": 0.03
    },
    {
      "product": "CC#C[C-](NC)/[O+]=C\\C",
      "barrier": 2.16,
      "error": 0.09,
      "type": "ring opening"
    },
    {
      "product": "C=CC(O)(C#CC)NC",
      "barrier": 2.71,
      "error": 0.03
    },
    {
      "product": "C#CC.C/N=C1\\OC1C",
      "barrier": 3.27,
      "error": 0.03
    }
  ]
}

* * *

{
  "reactant": "CN1B[C@@H](F)[Si@H](O)SN1",
  "reactions_ev": [
    {
      "product": "CN1BC(F)[SiH](O)[NH+]1[S-]",
      "barrier": 0.71,
      "error": 0.03,
      "type": "[1,2] shift of a group"
    },
    {
      "product": "CN(BCF)NS[SiH]=O",
      "barrier": 3.18,
      "error": 0.03
    }
  ]
}

* * *

{
  "reactant": "CC1=CC(CF)(N(C)S)CC1",
  "reactions_ev": [
    {
      "product": "CC1C=C(CF)CC1.CN=S",
      "barrier": 2.19,
      "error": 0.03
    },
    {
      "product": "C=C1C=C(CF)CC1.CNS",
      "barrier": 3.37,
      "error": 0.03
    }
  ]
}

* * *

{
  "reactant": "COC(N)NOCO",
  "reactions_ev": [
    {
      "product": "CO.N=CNOCO",
      "barrier": 2.28,
      "error": 0.02,
      "type": "loss of methanol"
    },
    {
      "product": "C=O.COC(N)NO",
      "barrier": 2.35,
      "error": 0.02,
      "type": "loss of formaldehyde"
    },
    {
      "product": "CO.N/C=N/OCO",
      "barrier": 2.35,
      "error": 0.02,
      "type": "loss of methanol"
    },
    {
      "product": "CO/C=N/OCO.N",
      "barrier": 2.43,
      "error": 0.03,
      "type": "loss of ammonia"
    },
    {
      "product": "COC(=N)N.OCO",
      "barrier": 3.14,
      "error": 0.09
    }
  ]
}

* * *

{
  "reactant": "N=CC#CCCNO",
  "reactions_ev": [
    {
      "product": "N=CC#CCC[NH2+][O-]",
      "barrier": 2.13,
      "error": 0.02,
      "type": "[1,2] hydrogen shift"
    },
    {
      "product": "N=CC#CCC=N.O",
      "barrier": 2.73,
      "error": 0.02,
      "type": "loss of water"
    },
    {
      "product": "NC=C=C=CCNO",
      "barrier": 3.38,
      "error": 0.02,
      "type": "[1,5] hydrogen shift"
    },
    {
      "product": "C#CCCNO.C#N",
      "barrier": 4.27,
      "error": 0.03,
      "type": "loss of hydrogen cyanide"
    }
  ]
}

* * *

{
  "reactant": "C/C=C/CC(O)CC",
  "reactions_ev": [
    {
      "product": "C/C=C\\O.C=CCC",
      "barrier": 2.83,
      "error": 0.01
    },
    {
      "product": "C/C=C/C=C/CC.O",
      "barrier": 3.02,
      "error": 0.01,
      "type": "loss of water"
    },
    {
      "product": "CC[C@@H]1C[C@H](CC)O1",
      "barrier": 3.1,
      "error": 0.01
    },
    {
      "product": "C/C=C/C=C\\CC.O",
      "barrier": 3.12,
      "error": 0.01,
      "type": "loss of water"
    },
    {
      "product": "CC[C@@H]1CC[C@H](C)O1",
      "barrier": 3.17,
      "error": 0.01
    },
    {
      "product": "CC[C@@H]1CC[C@@H](C)O1",
      "barrier": 3.2,
      "error": 0.01
    },
    {
      "product": "C/C=C/C.CCC=O",
      "barrier": 3.87,
      "error": 0.01
    },
    {
      "product": "C/C=C/CC=O.CC",
      "barrier": 4.01,
      "error": 0.01,
      "type": "loss of ethane"
    }
  ]
}

* * *

{
  "reactant": "FC1=CCCOC1",
  "reactions_ev": [
    {
      "product": "C=C(F)CCC=O",
      "barrier": 3.13,
      "error": 0.02
    },
    {
      "product": "C=C/C=C(/F)CO",
      "barrier": 3.34,
      "error": 0.02
    }
  ]
}